Computed reactions, easiest found (electronic energies, gas phase; reactants and products apart; closed-shell steps only)

O/C=N/C(=C\Cl)CO
  O=CN/C(=C\Cl)CO   barrier 34.8 ± 0.6 kcal/mol   ΔE -15.0 ± 0.6 kcal/mol
  OCC1=N[C@H](O)[C@@H]1Cl   barrier 41.7 ± 0.6 kcal/mol   ΔE 11.8 ± 0.6 kcal/mol
  OC1N/C(=C\Cl)CO1   barrier 61.1 ± 0.6 kcal/mol   ΔE -6.5 ± 0.6 kcal/mol
  C=O.OCN=C=CCl   barrier 73.6 ± 0.6 kcal/mol   ΔE 44.7 ± 0.6 kcal/mol
  C=O.O/C=N/C=C/Cl   barrier 82.2 ± 2.1 kcal/mol   ΔE 20.2 ± 0.6 kcal/mol

* * *

NC#Cc1oc2nc1NCS2
  N=C=C=C1OC2=NC1NCS2   barrier 37.4 ± 0.8 kcal/mol   ΔE -42.1 ± 0.8 kcal/mol

* * *

C=C1CC[C@H]2C[SiH2][C@@H](N)N12
  CC1=NC(C[SiH2]C=N)CC1   barrier 45.4 ± 0.7 kcal/mol   ΔE 2.4 ± 0.7 kcal/mol
  C=C1CC[C@H]2C[SiH-][C@@H]([NH3+])N12   barrier 53.4 ± 0.7 kcal/mol   ΔE 41.8 ± 0.7 kcal/mol
  C=C1CCC(C[SiH2]C=[NH2+])[N-]1   barrier 56.2 ± 2.1 kcal/mol   ΔE 50.9 ± 2.1 kcal/mol
  C/C1=N\C(N)[SiH2]/C=C/CC1   barrier 71.9 ± 0.7 kcal/mol   ΔE 22.9 ± 0.7 kcal/mol
  C1C[C@H]2C[SiH2][C@H]3NC[C@H]1N23   barrier 84.2 ± 2.1 kcal/mol   ΔE 6.4 ± 0.7 kcal/mol

* * *

OCC1C=C[CH+]C=C1C1CC1
  C/C=C/[C+]1C=CC=CC1CO   barrier 41.0 ± 2.0 kcal/mol   ΔE -10.2 ± 0.4 kcal/mol

* * *

ClC#CC12[CH-][S+]1O2
  O=C(C#CCl)C=S   barrier 25.1 ± 2.1 kcal/mol   ΔE -22.3 ± 0.5 kcal/mol
  S=CC1=C=C(Cl)O1   barrier 73.1 ± 2.1 kcal/mol   ΔE 46.7 ± 2.1 kcal/mol

* * *

SCC1C=NCN1
  C1N[C@H]2CS[C@H]2N1   barrier 41.1 ± 0.5 kcal/mol   ΔE 6.2 ± 0.5 kcal/mol
  C=NC/N=C/CS   barrier 60.9 ± 0.5 kcal/mol   ΔE 18.4 ± 0.5 kcal/mol
  C=NCC(=N)CS   barrier 61.3 ± 0.5 kcal/mol   ΔE 10.3 ± 0.5 kcal/mol
  CS.c1c[nH]cn1   barrier 62.2 ± 0.5 kcal/mol   ΔE -4.7 ± 0.5 kcal/mol
  C1=NCNC1.C=S   barrier 69.3 ± 2.1 kcal/mol   ΔE 29.5 ± 0.5 kcal/mol
  C=C1C=NCN1.S   barrier 75.0 ± 0.5 kcal/mol   ΔE 12.9 ± 0.5 kcal/mol
  SC1CC=NCN1   barrier 79.0 ± 0.6 kcal/mol   ΔE -1.1 ± 0.5 kcal/mol

* * *

CC1(S)CCOC1=O
  CC1(CCO)SC1=O   barrier 47.3 ± 0.6 kcal/mol   ΔE 28.5 ± 0.6 kcal/mol
  C=C1CCOC1=O.S   barrier 68.3 ± 2.1 kcal/mol   ΔE 22.5 ± 0.6 kcal/mol
  CC(S)(C=O)CC=O   barrier 82.3 ± 0.6 kcal/mol   ΔE 21.6 ± 0.6 kcal/mol
  C=CC(C)(S)C(=O)O   barrier 85.0 ± 0.6 kcal/mol   ΔE 11.2 ± 0.6 kcal/mol
  CCOC(=O)C(C)=S   barrier 87.1 ± 0.6 kcal/mol   ΔE 16.3 ± 0.6 kcal/mol
  O=C1OCCC1CS   barrier 93.3 ± 0.6 kcal/mol   ΔE 1.0 ± 0.6 kcal/mol

* * *

CSOCON.N=CC(F)=C=O
  N=CC(F)(C=O)CSOCON   barrier 62.3 ± 2.2 kcal/mol   ΔE -28.3 ± 0.8 kcal/mol

* * *

CN1O[C@H]2CCC[C@]1(C)C2
  C=N[C@]1(C)CCC[C@H](O)C1   barrier 52.5 ± 0.7 kcal/mol   ΔE -28.0 ± 0.7 kcal/mol
  CN(O)C1(C)CC=CCC1   barrier 64.5 ± 0.7 kcal/mol   ΔE 10.1 ± 0.7 kcal/mol
  CNOC1C=C(C)CCC1   barrier 80.1 ± 2.1 kcal/mol   ΔE 11.6 ± 0.7 kcal/mol
  C=C1CCCC(ONC)C1   barrier 98.8 ± 0.7 kcal/mol   ΔE 12.9 ± 0.7 kcal/mol
  CN1OC=CCCC1(C)C   barrier 118.8 ± 0.7 kcal/mol   ΔE 17.6 ± 0.7 kcal/mol

* * *

CCN1CC=COC1
  C=CC=O.C=NCC   barrier 35.7 ± 0.6 kcal/mol   ΔE 21.1 ± 0.6 kcal/mol
  C[C@H]1[C@H]2CCN1CO2   barrier 104.7 ± 0.6 kcal/mol   ΔE -6.9 ± 0.6 kcal/mol

* * *

C=C1[SiH2]CNCC1/C(C)=N/C
  C=C1[C@H]2CNC[Si@@H]1N(C)[C@@H]2C   barrier 67.0 ± 0.8 kcal/mol   ΔE -19.6 ± 0.8 kcal/mol
  C=C1[C@H]2CNC[SiH2][C@H]2CN1C   barrier 74.6 ± 0.8 kcal/mol   ΔE -8.3 ± 0.8 kcal/mol
  C=C=[SiH]CNC/C=C(/C)NC   barrier 78.7 ± 0.8 kcal/mol   ΔE 49.9 ± 0.8 kcal/mol
  C=NC[SiH2]C(=C)C/C(C)=N/C   barrier 103.0 ± 0.8 kcal/mol   ΔE 14.3 ± 0.8 kcal/mol

* * *

CC/C=C\CO.SN1C=NCO1
  CCC[C@H](CO)[C@@H]1N=CON1S   barrier 34.5 ± 0.8 kcal/mol   ΔE -31.3 ± 0.8 kcal/mol
  CC[C@H](CCO)[C@H]1N=CON1S   barrier 38.8 ± 0.8 kcal/mol   ΔE -31.2 ± 0.8 kcal/mol